Computed barriers and reaction energies (electronic energies, gas phase)

reactant: C=C=NC[P:1]1N(C)[CH2:2]1
product: C=C=NC/[P:1]=[N+](/C)[CH2-:2]
bonds: broken P1-C2
barrier: 28.9 ± 0.6 kcal/mol
reaction energy: +11.0 ± 0.6 kcal/mol

reactant: CN1[P:4]([CH2:3][N:2]=C=[CH2:1])[CH2:5]1
product: CN([P:4]=[CH2:3])[CH2:5][CH2:1]C#[N:2]
bonds: broken N2-C3, P4-C5; formed C1-C5
barrier: 46.6 ± 0.6 kcal/mol
reaction energy: -38.1 ± 0.6 kcal/mol

reactant: C=[C:1]=NCP1[CH2:2][N:3]1C
product: C=[C:1]1[N-]CP(=[CH2:2])=[N+:3]1C
bonds: broken C2-N3; formed C1-N3
barrier: 66.1 ± 2.1 kcal/mol
reaction energy: +13.6 ± 2.1 kcal/mol